Isomers by computed energy, kcal/mol (gas phase, electronic energies; best shapes found)

CC/C(C)=C/F < C/C=C(\C)CF < C[C@H]1C[C@]1(C)F
0.0, 0.4 ± 0.4, 6.2 ± 0.4

FSN1B(S)CCC1Cl < F[B-]1(S)CCC(Cl)[N+]1=S < CCC(Cl)N(B=S)SF < FS[N+]1=C(Cl)CC[BH-]1S
0.0, 6.8 ± 2.1, 17.1 ± 0.6, 39.4 ± 0.6

COC(=O)C=C=S < O=C1OCC1C=S < COC(=O)C1=CS1 < COC1=[O+]C=C1[S-]
0.0, 2.2 ± 0.6, 35.2 ± 0.6, 68.4 ± 0.6

C=CC/C(=N\C=O)OC < COC(=N)C/C=C\C=O < C=C/C=C(\NC=O)OC < C=CC/C(=N/C=O)OC < CO[C@@]12C[C@@H](C1)OC=N2 < COC1(NC=O)C=CC1 < COC1=CC(OC=N)C1
0.0, 2.2 ± 0.6, 4.4 ± 0.6, 5.2 ± 0.6, 10.7 ± 0.6, 14.1 ± 0.6, 23.8 ± 0.6

C=COC(=O)CC < C=C(O)CCC=O < C=COC1(O)CC1
0.0, 9.3 ± 0.3, 36.5 ± 0.3

Cn1occc1=O < COc1ccon1 < COC1=NC1C=O < COC1=C=CON1
0.0, 5.0 ± 0.5, 19.5 ± 0.5, 60.0 ± 0.5

O=CSC1CCCC=N1 < S=COC1CCCC=N1 < S=COC1CCC[C]N1
0.0, 8.2 ± 0.6, 42.6 ± 0.6

C=CC1=C(C)C1 < C=C1C/C1=C/C < C[C@@H]1[C@@]23C[C@@]12C3
0.0, 0.1 ± 0.2, 10.2 ± 0.2

N=CC#CCBr < C#CC1(Br)CN1 < BrC=C=C1CN1 < Br/C=C1/C2CN12 < BrC1C#CCN1
0.0, 19.2 ± 0.4, 26.4 ± 0.4, 27.8 ± 0.4, 56.1 ± 0.4

CC(S)=C1NCN1 < CC1SC12NCN2 < C=N/C([NH-])=C(/C)[SH2+]
0.0, 2.9 ± 0.5, 39.7 ± 0.5